Calculated reactions (electronic energies, gas phase; relative to separate molecules; closed-shell steps only; ±4 kJ/mol)

Start: C#CC(N)CS.C=CC1(P)CO1
* C#C[C@H](CS)NCC[C@]1(P)CO1, activation energy 232 kJ/mol  (addition)
* C#C[C@H](CS)N[C@H](C)[C@]1(P)CO1, activation energy 265 kJ/mol  (addition)